[R]C(N)(O)Cc1ccc(F)cc1 (loss of ammonia): computed barriers for 5 substituents R (gas phase, no zero-point energy; products apart; lowest routes found; from a machine-learned potential, ±4 kJ/mol)

R = chloromethyl: NC(O)(CCl)Cc1ccc(F)cc1 → N.O=C(CCl)Cc1ccc(F)cc1

R,barrier / kJ/mol,reaction energy / kJ/mol
fluoromethyl,163,52
chloromethyl,164,52
chloro,166,29
ethyl,168,34
H,176,52